Isomers, calculated energies in eV (electronic energies, gas phase; best shapes found; machine-learned potential, ±0.02 eV)

N=C1C=C(F)CC1O  0.00
N#CC(O)C1(F)CC1  0.77
N=C(C=O)[C@@H]1C[C@H]1F  0.98
N=C1[C@@H](O)[C@@]2(F)C[C@@H]12  1.60
NC1=C(O)[C@@]2(F)C[C@@H]12  2.13

---

C=C=C(N)C(=O)CC  0.00
C#C/C(N)=C(\O)CC  0.55
C#CC(=N)C(O)CC  0.57
C=C=C(N)C1(O)CC1  1.11

---

C=C/C=C(\C)C(=O)CCN  0.00
C=C(/C=C\C)C(=O)CCN  0.14
CC1(C(=O)CCN)C=CC1  0.55

---

C=C(N)C(C)(O)OP  0.00
CC(=O)C(N)(P)CO  0.05
C/C(OP)=C(\N)CO  0.38
C[C@@H](OP)[C@]1(N)CO1  0.70
C/C(=[O+]/[PH-])C(N)CO  1.70